Isomers, calculated energies in eV (gas phase, no zero-point energy; best shapes found; from a machine-learned potential)

isomer,energy
C[C@@H]1CC=NS[C@@H](O)C1,0.00
C/C(=C\C=N\S)CCO,0.59 ± 0.09
C[C@@H]1[C@@H](/C=N\S)[C@H]1CO,0.92 ± 0.09
OCC[C@@H]1C[C@H]1/C=N\S,0.97 ± 0.09
CC(C=C=NS)CCO,1.20 ± 0.09
CC(/C=C/N=S)CCO,1.35 ± 0.09
C[C@@H](CCO)[C@H]1[C@H]2SN12,1.96 ± 0.09
CC(/C=C/S#N)CCO,2.08 ± 0.09

isomer,energy
CC(N)(Cl)C(=O)S,0.00
C=C(N)C(O)(S)Cl,0.84 ± 0.02
C=C(N)C(O)SCl,1.04 ± 0.02